[1,3] hydrogen shift, calculated (gas phase, electronic energies; closed-shell steps only; from a machine-learned potential)

(barrier; eV)
CSCN=C(C)C>>C=C(C)NCSC  2.78 ± 0.02
C/C=C\C(=N)N(C)CC>>CC=C=C([NH-])[NH+](C)CC  3.13 ± 0.03
C[C@]1(Br)CNC(=O)[C@]1(N)O>>C[C@]1(Br)CN=C(O)[C@]1(N)O  2.46 ± 0.03
CNC(=O)[B-]1(C)C[NH2+]1>>C/N=C(/O)[B-]1(C)C[NH2+]1  1.90 ± 0.02
C=C(C#CSC1CS1)NC>>C/N=C(/C)C#CSC1CS1  2.66 ± 0.03
C=C/C(=C\CF)C(N)=O>>C=C/C(=C\CF)C(=N)O  2.02 ± 0.03
C/C=N/C1CC(O)=C(Br)S1>>C=CNC1CC(O)=C(Br)S1  3.00 ± 0.03
NCOC=C=C=CCS>>NC/[O+]=C/C#CCC[S-]  2.07 ± 0.09
CN=C=C(Br)NC>>C/N=C(Br)/C=N/C  1.94 ± 0.02
[BH3-]/[O+]=C/C1=CC1>>BOCC1=CC1  0.73 ± 0.02